Calculated reaction path (gas phase, no zero-point energy; from a machine-learned potential, ±0.3 kcal/mol)

C/C=C(/C)OCCO → C=CO.CCC(C)=O

Start (Å)
C 1.7 0.4 1.8
C 0.9 -0.8 1.4
C 0.4 -1.0 0.2
C -0.5 -2.1 -0.2
O 0.7 -0.1 -0.9
C -0.4 0.4 -1.6
C -1.3 1.3 -0.8
O -0.7 2.4 -0.2
H 1.8 1.1 1.0
H 1.3 0.9 2.6
H 2.7 0.1 2.1
H 0.6 -1.5 2.1
H -0.1 -2.6 -1.1
H -0.5 -2.8 0.6
H -1.5 -1.8 -0.5
H -1.0 -0.4 -2.1
H 0.1 1.0 -2.4
H -1.7 0.7 0.1
H -2.2 1.6 -1.4
H -0.2 2.9 -0.9

Saddle point (Å), 47.1 kcal/mol above the start
C 1.5 0.5 1.5
C 0.4 -0.5 1.1
C 0.4 -1.2 -0.1
C -0.4 -2.4 -0.4
O 0.9 -0.6 -1.1
C -0.4 0.9 -1.6
C -1.0 1.3 -0.4
O -0.6 2.4 0.3
H 1.8 1.0 0.6
H 1.0 1.2 2.1
H 2.3 0.0 1.9
H -0.1 -1.1 1.9
H 0.1 -3.1 -1.0
H -0.7 -2.9 0.6
H -1.3 -2.1 -0.9
H -0.9 0.2 -2.3
H 0.4 1.5 -2.0
H -0.6 0.4 0.4
H -2.1 1.1 -0.3
H -0.8 3.2 -0.3

Product (Å), -7.3 kcal/mol from the start
C 1.6 0.8 1.2
C 0.6 -0.4 1.2
C 0.9 -1.3 -0.1
C -0.1 -2.4 -0.3
O 1.7 -1.0 -0.9
C -1.1 1.0 -1.7
C -1.9 1.5 -0.8
O -1.4 2.3 0.2
H 1.5 1.4 0.3
H 1.3 1.4 2.1
H 2.6 0.5 1.3
H 0.7 -1.0 2.0
H 0.2 -3.0 -1.1
H -0.2 -3.0 0.7
H -1.1 -2.0 -0.5
H -1.6 0.4 -2.5
H -0.0 1.1 -1.8
H -0.4 -0.1 1.1
H -2.9 1.4 -0.8
H -0.5 2.3 0.2

Bond lengths, start to saddle to product (Å; atoms in order): O5-C6 1.42, 2.06, 3.58; C7-H18 1.09, 1.30, 2.90; C2-H18 3.24, 1.52, 1.09